Lowest calculated barriers found (gas phase, no zero-point energy; reactants and products apart; closed-shell steps only)

reaction, reaction energy, barrier (kcal/mol)
C=P.c1ccc(OC2CN2)cc1 >> C1=C[C@@]2(O[C@H]3CN3)C=C[C@@H]1CP2  -2 ± 1  20 ± 1
C=P.c1ccc(OC2CN2)cc1 >> c1ccc(OC2CNPC2)cc1  -61 ± 1  39 ± 1
C=P.c1ccc(OC2CN2)cc1 >> C=P[C@H]1CC=CC=C1O[C@@H]1CN1  4 ± 1  45 ± 1
C=P.c1ccc(OC2CN2)cc1 >> C=P[C@H]1C=CC=C[C@@H]1O[C@H]1CN1  11 ± 1  50 ± 1
C=P.c1ccc(OC2CN2)cc1 >> P=C[C@H]1C=CCC=C1O[C@H]1CN1  9 ± 1  57 ± 1
CBC.SC1CN1 >> CB(C)C1(S)CN1.[H][H]  -1 ± 1  28 ± 1
CBC.SC1CN1 >> CB(C)CNCS  -40 ± 1  36 ± 1
CBC.SC1CN1 >> C=N.C[BH-]1[SH+]C1C  -18 ± 1  37 ± 1
C=COC.FC(F)C1CN1 >> CO[C@H](C)N1C[C@H]1C(F)F  -23 ± 1  51 ± 1
C=COC.FC(F)C1CN1 >> COCCN1CC1C(F)F  -17 ± 1  64 ± 1
C=COC.FC(F)C1CN1 >> C=CNC(COC)C(F)F  -28 ± 1  82 ± 1
C=COC.FC(F)C1CN1 >> CO[C@H](F)C[C@H](F)[C@H]1CN1  -24 ± 1  83 ± 1
C=COC.FC(F)C1CN1 >> CO[C@H](C)[C@H]1N[C@@H]1C(F)F  -26 ± 1  85 ± 1
C=COC.FC(F)C1CN1 >> CO[C@H](C)C(F)(F)[C@H]1CN1  -25 ± 1  92 ± 1
C=COC.FC(F)C1CN1 >> COCCC(F)(F)C1CN1  -23 ± 1  100 ± 1
C=CC#CC/N=N\C >> C=CC#CC.[CH2-][N+]#N  4 ± 1  44 ± 2
C=CC#CC/N=N\C >> C=C/C=C1\CN1N=C  -1 ± 1  51 ± 1
C=CC#CC/N=N\C >> C=CC#C[CH-]/[NH+]=N\C  1 ± 1  58 ± 1
C=CC#CC/N=N\C >> CC=C=C=C/N=N\C  5 ± 1  68 ± 1
FC(F)C1CN1.O >> NC(CO)C(F)F  -25 ± 1  60 ± 1
FC(F)C1CN1.O >> NCC(O)C(F)F  -26 ± 1  66 ± 1
FC(F)C1CN1.O >> F.O[C@H](F)[C@H]1CN1  -5 ± 1  67 ± 1
B1C[C@H]2NC[C@@H]12.C=C(Cl)[C-]1C2O[S+]12 >> C=C(Cl)C(=S=O)[C@@H]1B[C@@H]2CN[C@@H]2C1  -63 ± 1  12 ± 1
C#CC/C(O)=C\N >> C=C1CC1(O)C=N  0 ± 1  44 ± 1
C#CC/C(O)=C\N >> C#CCC(=O)CN  -11 ± 1  58 ± 1
NC1CN1.O >> CNC=N.O  -21 ± 1  49 ± 1
NC1CN1.O >> NC(N)CO  -26 ± 1  59 ± 1